Calculated relative energies of isomers, kcal/mol (electronic energies, gas phase; best shapes found; ±0.6 kcal/mol)

CC1NC(=O)C=C1S < CC1NC(=O)CC1=S < CC1NC(O)=CC1=S ≈ CC1N=C(O)C=C1S < CC1N=C(O)CC1=S < CC1[NH2+]C(=O)C=C1[S-] < CC1S/C1=C/C(=N)O < CC1N=C([OH2+])C=C1[S-]
0, 1, 10, 10, 11, 18, 29, 77

---

CN1CCSC=C1Cl < C=CSC/C(Cl)=N/C < C=CN(C)/C(Cl)=C\S < C=CN(C)C(Cl)C=S < CN1C[C@@H]2SC[C@@]21Cl < C=C(Cl)N(C)CC=S < C[N+]1=CCSC[C-]1Cl
0, 8, 16, 18, 19, 20, 27